N#Cc1ccc(CC(=O)O)cc1 with 6 partners: lowest calculated barriers found (gas phase, electronic energies; reactants and products apart; closed-shell steps only; ±4 kJ/mol)

| partner | products | barrier (kJ/mol) | reaction energy (kJ/mol) |
|---|---|---|---|
| hydrogen chloride | N#Cc1ccc(CC(=O)Cl)cc1.O | 128 | +38 |
| ammonia | N#Cc1ccc(CC(N)(O)O)cc1 | 153 | +2 |
| isoprene | C=C[C@@]1(C)C[C@H]2C=C(CC(=O)O)[C@@H]1C=C2C#N | 139 | +9 |
| hydrazoic acid | N#CC1=CC=C(CC(=O)O)[C@@H]2NN=N[C@H]12 | 140 | +30 |
| water | N=C(O)c1ccc(CC(=O)O)cc1 | 231 | -40 |
| hydroxylamine | N=C(NO)c1ccc(CC(=O)O)cc1 | 214 | -56 |